Calculated reaction path (gas phase, electronic energies; from a machine-learned potential, ±3 kJ/mol)

C=C(CC)/C(=N/C)NOC → C=C(CC)C(=N)NC.C=O (loss of formaldehyde)

Reactant (Å):
C -0.064 1.782 -1.088
C -0.345 1.041 -0.009
C -1.476 1.345 0.935
C -2.272 2.597 0.609
C 0.462 -0.161 0.316
N 0.108 -0.894 1.294
C 0.881 -2.058 1.672
N 1.641 -0.452 -0.469
O 1.203 -0.876 -1.777
C 1.342 -2.283 -1.854
H 0.719 1.511 -1.780
H -0.641 2.663 -1.326
H -2.132 0.474 0.958
H -1.068 1.409 1.946
H -3.061 2.741 1.346
H -2.742 2.529 -0.372
H -1.641 3.487 0.620
H 1.138 -1.963 2.727
H 1.787 -2.200 1.086
H 0.242 -2.935 1.581
H 2.115 0.421 -0.674
H 0.676 -2.783 -1.149
H 2.372 -2.583 -1.662
H 1.057 -2.548 -2.868

Transition state (Å), 143 kJ/mol above it:
C -0.102 1.612 -1.204
C -0.243 0.990 -0.029
C -1.368 1.232 0.939
C -2.376 2.281 0.504
C 0.748 -0.047 0.373
N 0.242 -1.203 0.820
C 1.178 -2.173 1.388
N 2.037 0.014 0.083
O 1.906 -0.981 -1.674
C 0.941 -1.878 -1.649
H 0.709 1.355 -1.873
H -0.804 2.363 -1.534
H -1.862 0.276 1.118
H -0.930 1.514 1.902
H -3.142 2.405 1.267
H -2.870 1.993 -0.423
H -1.902 3.249 0.348
H 1.217 -1.985 2.461
H 2.184 -2.110 0.979
H 0.767 -3.169 1.240
H 2.251 0.892 -0.386
H 0.306 -1.754 -0.624
H 1.277 -2.919 -1.587
H 0.137 -1.697 -2.373

Product (Å), at -152 kJ/mol:
C -0.136 1.407 -1.249
C -0.437 0.783 -0.108
C -1.661 1.082 0.721
C -2.478 2.276 0.253
C 0.486 -0.277 0.406
N -0.115 -1.391 0.904
C 0.653 -2.422 1.560
N 1.772 -0.211 0.402
O 2.637 -0.173 -2.763
C 2.617 -1.179 -2.094
H 0.741 1.137 -1.822
H -0.764 2.195 -1.640
H -2.314 0.203 0.735
H -1.347 1.231 1.756
H -3.326 2.433 0.917
H -2.867 2.122 -0.753
H -1.878 3.185 0.250
H 1.257 -1.997 2.362
H 1.333 -2.912 0.865
H -0.032 -3.159 1.969
H 2.058 0.685 0.021
H -1.113 -1.429 0.933
H 3.510 -1.543 -1.568
H 1.707 -1.787 -1.994

Bond lengths, start to saddle to product (Å; atoms in order): N8–O9 1.44, 2.02, 3.28; C10–H22 1.09, 1.21, 4.81; N6–H22 3.14, 1.55, 1.00


CN1OC(=C=C=C(O)S)C1=O → C/N=C(\[O-])C(=O)C#CC(O)=[SH+] (ring opening)

Reactant (Å):
C 1.236 -3.033 -1.502
N 0.273 -1.960 -1.654
O 0.925 -0.624 -1.533
C 0.009 -0.286 -0.538
C -0.171 0.862 0.086
C -0.387 1.917 0.738
C -0.623 3.021 1.435
O 0.045 4.188 1.274
S -1.832 3.179 2.689
C -0.569 -1.643 -0.548
O -1.360 -2.306 0.051
H 1.881 -2.878 -0.635
H 1.832 -3.110 -2.405
H 0.657 -3.946 -1.374
H 0.706 4.072 0.584
H -2.260 1.917 2.579

Transition state (Å), 93 kJ/mol above it:
C 1.014 -3.252 -1.592
N 0.348 -1.979 -1.686
O 1.453 -0.379 -1.217
C 0.417 -0.177 -0.467
C -0.001 0.997 0.062
C -0.342 2.000 0.722
C -0.734 3.073 1.420
O -0.231 4.317 1.248
S -1.945 3.057 2.673
C -0.261 -1.497 -0.508
O -1.083 -2.062 0.165
H 1.759 -3.262 -0.793
H 1.470 -3.499 -2.545
H 0.250 -4.000 -1.353
H 0.430 4.289 0.549
H -2.183 1.744 2.565

Product (Å), at 7 kJ/mol:
C 0.730 -3.423 -1.405
N 0.453 -2.073 -1.806
O 1.870 0.262 -1.513
C 0.849 0.142 -0.854
C 0.280 1.154 -0.043
C -0.234 1.998 0.691
C -0.826 2.897 1.520
O -0.378 4.160 1.695
S -2.232 2.561 2.481
C 0.105 -1.192 -0.809
O -0.776 -1.420 -0.001
H 1.790 -3.488 -1.136
H 0.539 -4.105 -2.228
H 0.142 -3.694 -0.525
H 0.393 4.291 1.133
H -2.347 1.302 2.044

Changing bonds at start, saddle and product (Å; atoms numbered as listed): N2–O3 1.49, 2.00, 2.75


CC1=C(C)C(C)(NS)OC1 → CC(=[NH+]/[S-])/C(C)=C(/C)CO

Reactant (Å):
C 1.004 -0.627 2.443
C 0.725 -0.230 1.034
C -0.437 0.039 0.441
C -1.815 0.007 1.002
C -0.204 0.371 -1.011
C -0.618 1.783 -1.395
N -0.927 -0.541 -1.882
S -0.546 -2.188 -1.764
O 1.213 0.251 -1.190
C 1.833 -0.118 0.034
H 0.102 -0.625 3.049
H 1.725 0.051 2.901
H 1.436 -1.629 2.479
H -2.305 0.977 0.906
H -2.422 -0.717 0.458
H -1.811 -0.267 2.055
H -0.103 2.497 -0.755
H -0.333 1.981 -2.428
H -1.694 1.913 -1.293
H -0.888 -0.229 -2.842
H 0.772 -2.156 -2.047
H 2.364 -1.069 -0.089
H 2.567 0.643 0.313

Transition state (Å), 129 kJ/mol above it:
C 0.956 -0.621 2.411
C 0.685 -0.288 0.984
C -0.484 -0.036 0.399
C -1.848 -0.055 1.004
C -0.424 0.307 -1.061
C -0.487 1.773 -1.392
N -1.079 -0.516 -1.916
S -0.464 -2.167 -1.914
O 1.276 -0.096 -1.283
C 1.831 -0.291 0.018
H 0.061 -0.551 3.024
H 1.707 0.053 2.828
H 1.348 -1.635 2.496
H -2.358 0.901 0.866
H -2.446 -0.821 0.511
H -1.811 -0.269 2.069
H 0.242 2.321 -0.801
H -0.288 1.937 -2.449
H -1.482 2.149 -1.153
H -1.162 -0.140 -2.849
H 0.954 -1.097 -1.616
H 2.359 -1.249 0.038
H 2.547 0.510 0.207

Product (Å), at 60 kJ/mol:
C 0.848 -0.612 2.343
C 0.677 -0.249 0.897
C -0.508 -0.050 0.309
C -1.852 -0.215 0.973
C -0.675 0.365 -1.103
C -0.773 1.814 -1.430
N -0.833 -0.521 -2.036
S -0.551 -2.199 -1.952
O 1.912 -0.105 -1.235
C 1.994 -0.205 0.165
H -0.010 -0.349 2.955
H 1.720 -0.102 2.754
H 1.027 -1.684 2.445
H -2.421 0.717 0.953
H -2.425 -0.969 0.430
H -1.765 -0.540 2.004
H 0.221 2.254 -1.326
H -1.126 1.981 -2.447
H -1.438 2.321 -0.731
H -1.046 -0.159 -2.958
H 1.526 -0.934 -1.558
H 2.560 -1.098 0.459
H 2.572 0.656 0.510

Bond lengths, start to saddle to product (Å; atoms in order): C5–O9 1.43, 1.76, 2.63; S8–H21 1.35, 1.80, 2.46; O9–H21 2.59, 1.10, 0.97